Loss of methane, calculated (electronic energies, gas phase; products apart; closed-shell steps only; machine-learned potential)

(barrier, reaction energy; kJ/mol)
CC(C)[C@H]1N=NCC[C@H]1C | C.CC(C)C1C=CCN=N1 | 386 ± 9 | 75 ± 3
C[C@]12CNC=C1[C@@](C)(S)CO2 | C.CC1(S)COC2=C1C=NC2 | 307 ± 3 | 45 ± 3
CC(O)N(CF)N(C)CCl | C.CN(CCl)N(C=O)CF | 371 ± 3 | 23 ± 3
COC1CCN(C)C1 | C.C[N+]1=CCC([O-])C1 | 368 ± 2 | 177 ± 3
COC(C)=C=C=C(C)O | C.COC(C)=C=C=C=O | 392 ± 2 | 76 ± 2
CC(C)=C(O)C(C)(C)O | C.CC(=O)C(O)=C(C)C | 346 ± 2 | 10 ± 2
C=C1[C@H]2P1CCN[C@]2(C)N | C.C=C1C2C(N)=NCCP12 | 377 ± 3 | 16 ± 3
CC(C)CNC(C)CS | C.CC(C)C/N=C/CS | 351 ± 9 | 59 ± 3
CNC[C@]1(C)CC[C@]1(C)O | C.CNCC1(C)CCC1=O | 380 ± 3 | 42 ± 3
CCC1(C)CCN1 | C.CCC1=NCC1 | 356 ± 9 | 58 ± 2
CC[C@H](C)[C@@](C)(O)[C@H](N)F | C.CC[C@H](C)C(=O)[C@H](N)F | 397 ± 3 | 57 ± 3
C=C(Cl)CSC(C)(O)O | C.C=C(Cl)CSC(=O)O | 349 ± 3 | -24 ± 3